[1,3] hydrogen shift: 25 computed examples (gas phase, electronic energies; closed-shell steps only)

barrier, reaction energy in eV
Oc1c[nH][nH]c1=S → Oc1c[nH]nc1S: 1.79 ± 0.02, -0.08 ± 0.02
CC(C)CCC(F)=S → CC(C)C/C=C(\F)S: 2.71 ± 0.02, 0.39 ± 0.02
C[SiH](C=O)CBr → C/[Si](=C/O)CBr: 2.80 ± 0.02, 1.18 ± 0.02
CC1CNC(O)=C1S → CC1C[N-]C([OH2+])=C1S: 3.52 ± 0.02, 3.05 ± 0.02
CC[C@@H](C)[Si@@](C)(/C=C/N)CCl → CC[C@@H](C)[Si@](C)(CCl)CC=N: 2.83 ± 0.03, 0.00 ± 0.03
CC(C)SC(=O)NO → CC(C)S/C(O)=N\O: 2.02 ± 0.02, 0.44 ± 0.02
C=C(C)C(C)C(=O)C#CC → C=C(C)/C(C)=C(/O)C#CC: 3.06 ± 0.02, 0.28 ± 0.02
C=COC(C)(N)CC → C=COC(C)([NH3+])[CH-]C: 3.37 ± 0.02, 3.31 ± 0.02
C[C@@H]1CN[Si@@H](C)O1 → [CH2-][Si@@H]1NC[C@@H](C)[OH+]1: 3.17 ± 0.02, 2.91 ± 0.02
CC(=O)C1(F)CCN1 → C=C(O)C1(F)CCN1: 3.15 ± 0.02, 0.43 ± 0.02
NNBC(=C=O)NO → NNB/C(C=O)=N\O: 2.55 ± 0.02, -0.45 ± 0.02
C=C(O)CC(S)CN → CC(=O)CC(S)CN: 2.51 ± 0.03, -0.49 ± 0.02
CC(Cl)=C=NC#N → C=C(Cl)/C=N\C#N: 2.86 ± 0.02, -0.60 ± 0.02
CC1=NC(C)(S)C(CCl)=C1 → CC1=[NH+]C(C)([S-])C(CCl)=C1: 1.23 ± 0.03, 0.55 ± 0.03
CC(C)(N)CC(F)N=N → CC(C)(N)C/C(F)=N\N: 2.85 ± 0.03, -0.47 ± 0.03
C[C@@H]1COCC[C@H]1C(=O)F → CC1COCC/C1=C(\O)F: 3.76 ± 0.03, 1.09 ± 0.03
C=C(PC)C(F)(CC)OC → CCC(F)(OC)/C(C)=P\C: 2.70 ± 0.03, -0.03 ± 0.03
C/C(CN)=C(\S)NN → C/C(CN)=C(\[S-])[NH2+]N: 1.28 ± 0.02, 0.36 ± 0.02
C=C(NC=N)C1=C(C)OC1 → C=C(/N=C/N)C1=C(C)OC1: 1.97 ± 0.03, -0.15 ± 0.03
C[BH-]1SC2=NC(=S)C2CC1=[NH2+] → C[BH-]1SC2=NC(S)=C2CC1=[NH2+]: 3.26 ± 0.03, 1.59 ± 0.04
CSC(O)N=C(C)C → C=C(C)NC(O)SC: 2.99 ± 0.02, 0.22 ± 0.02
CCC(=S)C(C)(C)CN → C/C=C(\S)C(C)(C)CN: 2.66 ± 0.03, 0.08 ± 0.03
CN/C=C(\Br)C(C)(C)Cl → C/N=C/C(Br)C(C)(C)Cl: 2.56 ± 0.03, -0.11 ± 0.03
C[C@@H]1NC[C@H](O)[C@H](F)C1=S → CC1=C(S)[C@@H](F)[C@@H](O)CN1: 2.84 ± 0.03, -0.49 ± 0.03
CC/C=C/C(C)C=N → CC/C=C/C(C)=C\N: 2.98 ± 0.02, -0.18 ± 0.02